Computed activation energies (electronic energies, gas phase; relative to separate molecules; closed-shell steps only)

product, barrier (kcal/mol)

# O=C1CNC=C1NO
N=C1C(=O)CNC1O	36.6 ± 0.6
O=C1CNC/C1=[NH+]\[O-]	43.8 ± 0.6
OC12CNC=C1NO2	61.9 ± 0.6
O=C1CNC/C1=N/O	76.5 ± 0.6
ONC1=C(O)CN=C1	107.0 ± 2.1

# C=CC1OC[S+](C)O1
C=C/C=[O+]/SC.C=O	27.0 ± 0.6
C=C[C]OC[S+](C)O	50.2 ± 0.6
C=COC=O.C=[S+]C	55.9 ± 0.6
C=CC(=O)OC[S+]=C.[H][H]	66.2 ± 0.6
C=C.C=[S+]COC=O	69.2 ± 0.6
C=CC(=O)OC[SH+]C	78.5 ± 0.6
C=CC(O)O/C=[S+]/C	79.8 ± 0.6

# C=CC[C@H](O)O[C@](C)(F)S
C=CCC(O)OC(C)=S.F	37.1 ± 0.7
C=CCC(O)O.CC(F)=S	42.0 ± 0.7
C=CC.CC(F)(S)OC=O	45.0 ± 0.7
C=CCC=O.CC(O)(F)S	48.9 ± 0.7

# C=C(C)N1CC1=O
C=NC(=C)C.[C-]#[O+]	28.1 ± 0.5
CC1=NC(=O)CC1	40.2 ± 2.1
CC(C)=NC=C=O	48.1 ± 0.5
C=C(C)/N=C/C=O	60.6 ± 0.5
C=C=C.OC1=NC1	74.5 ± 0.5

# CO[C@H]1S[C@H]1N.ClC1=CCSS1
CO[C@H]1S[C@]2(Cl)SSC[C@@H]2[C@H]1N	49.6 ± 0.8

# CCC[C@H]1CCC=C[C@H]1S
CCCC1C=CC=CC1.S	54.3 ± 0.7
CCC[C@H]1CCC[C@H]2S[C@@H]12	55.7 ± 0.7

# C=C=C(CO)C(C)N(C)NC
C=C=C(CO)C(C)NC.C=N	69.8 ± 0.8
C=C=CC(C)N(C)NC.C=O	85.7 ± 0.8

# CCC[C@](C)(Cl)[C@@H](C)O
CCC/C(C)=C(/C)O.Cl	52.0 ± 0.6
C=C(CCC)C(C)O.Cl	52.7 ± 0.6
C=CC(C)(Cl)CCC.O	72.6 ± 0.6
C.CCCC(C)(Cl)C=O	95.0 ± 0.7
CC=O.CCCC(C)Cl	96.2 ± 0.6
C=CO.CCCC(C)Cl	109.0 ± 0.6

# CC1OCCC1=C=CO
CC1OCC/C1=C\C=O	47.2 ± 0.4
C=COCCC#CCO	59.5 ± 0.4
C=CC(=C=CO)CCO	71.0 ± 0.4
C#CC1=CCOC1C.O	71.2 ± 0.4
C/C=C(\C=C\O)CC=O	74.8 ± 0.5
C/C=C(/C=C/O)CC=O	75.2 ± 0.4
CCOC(C)C#CC=O	78.7 ± 0.4
C=CC(=C=CO)C(C)O	81.5 ± 0.4

# CNC(=O)S.S=C1C=CCO1
CNC(=S)OC1CCOC1=S	34.4 ± 0.8
C/N=C(/S)OC1COC(=S)C1	52.3 ± 0.8
CN[C@]1(S)O[C@@H]2C=C(OC2)S1	61.5 ± 0.8

# C=C(C)C(=O)C(O)(C=O)NN
C=C(C)/C(O)=C(\O)C=O.N=N	40.5 ± 0.8
C=C1C[C@H](O)[C@@](O)(NN)C1=O	44.3 ± 0.8
C=C1C[C@]1(O)[C@@](O)(C=O)NN	68.9 ± 2.2
C=C(C)C(=O)C(=O)C=O.NN	82.5 ± 0.8

# C/C=C/N=C1\C=CC1
C=CC=C=N/C=C/C	37.5 ± 0.6
CC/C=N\C1=C=CC1	76.3 ± 2.1
CC=C=N[C@@]12C[C@@H]1C2	80.1 ± 0.6
C/C=C/NC1=CC=C1	85.4 ± 0.6